Easiest reactions found, calculated (gas phase, no zero-point energy; products apart; closed-shell steps only)

Reactions of C/N=N/CC(C)(Br)C=N

| product | barrier (kJ/mol) | reaction energy (kJ/mol) |
|---|---|---|
| CN1N=C[C@@](C)(Br)[C@H]1N | 188 ± 3 | -76 ± 3 |
| Br.C/N=N/C=C(\C)C=N | 227 ± 3 | +64 ± 3 |
| Br.C=C(C=N)C/N=N/C | 232 ± 3 | +83 ± 3 |
| C[N-]NCC(C)(Br)C#[NH+] | 267 ± 9 | +243 ± 9 |
| CN/N=C/C(C)(Br)C=N | 268 ± 3 | -4 ± 3 |
| C=NNCC(C)(Br)C=N | 285 ± 3 | +6 ± 3 |
| C/N=N/[C@@H](Br)[C@@H](C)C=N | 292 ± 3 | +7 ± 3 |
| CN1N=CC(C)(Br)CN1 | 311 ± 3 | +14 ± 3 |


Reactions of CC(C)C(C)C1=C(Cl)CS1

| product | barrier (kJ/mol) | reaction energy (kJ/mol) |
|---|---|---|
| C=C(Cl)C(=S)C(C)C(C)C | 123 ± 3 | +9 ± 3 |
| CC(=C=C(Cl)CS)C(C)C | 330 ± 3 | +62 ± 3 |


Reactions of C=C(C#CC)[SiH2]C

| product | barrier (kJ/mol) | reaction energy (kJ/mol) |
|---|---|---|
| C=C=C=C(C)[SiH2]C | 251 ± 2 | +38 ± 2 |
| C=C=C=C=C.C[SiH3] | 373 ± 2 | +219 ± 2 |


Reactions of CCC1=CC(O)(N[SiH3])C1

| product | barrier (kJ/mol) | reaction energy (kJ/mol) |
|---|---|---|
| C=C(/C=C(\O)N[SiH3])CC | 133 ± 3 | -57 ± 3 |
| C=C(/C=C(/O)N[SiH3])CC | 139 ± 3 | -52 ± 3 |
| C=C(CC)CC(=O)N[SiH3] | 209 ± 3 | -134 ± 3 |
| CCC1=C/C(=N/[SiH3])C1.O | 225 ± 3 | +44 ± 3 |
| CCC1=C/C(=N\[SiH3])C1.O | 233 ± 3 | +46 ± 3 |
| C=C(CC)C/C(O)=N/[SiH3] | 255 ± 3 | -72 ± 3 |